Computed reactant, transition state and product (electronic energies, gas phase; ±1.3 kcal/mol)

O=NOC/C=C/CBr → N=O.O=C/C=C/CBr

14
reactant, positions in Å
C 0.2 1.4 0.0
C 0.2 -0.1 0.1
C -0.8 -0.7 0.6
C -0.8 -2.2 0.7
O 0.4 1.9 -1.3
N 1.7 2.4 -1.5
O 1.9 2.8 -2.6
Br -2.3 -3.0 -0.3
H 1.1 1.8 0.6
H -0.7 1.9 0.4
H 1.1 -0.6 -0.3
H -1.7 -0.2 1.0
H -1.0 -2.6 1.7
H 0.1 -2.7 0.4

14
transition state, 40.0 kcal/mol above the reactant
C 0.2 1.1 -0.9
C 0.2 -0.3 -0.4
C -0.8 -0.7 0.4
C -0.8 -2.1 0.9
O 1.0 1.4 -1.9
N 1.8 2.6 -0.5
O 1.6 3.7 -0.6
Br -2.5 -3.0 0.4
H 0.9 1.7 0.1
H -0.7 1.7 -0.7
H 1.0 -0.9 -0.7
H -1.6 -0.1 0.7
H -0.8 -2.2 2.0
H -0.0 -2.8 0.5

14
product, 4.0 kcal/mol relative to the reactant
C 0.6 0.7 -0.5
C 0.3 -0.7 -0.0
C -0.8 -0.9 0.6
C -1.2 -2.3 1.1
O 1.6 0.9 -1.2
N 1.6 4.0 -1.5
O 0.7 3.9 -0.8
Br -2.8 -2.9 0.1
H 2.0 3.0 -1.7
H -0.1 1.4 -0.2
H 1.0 -1.5 -0.3
H -1.5 -0.1 0.9
H -1.5 -2.3 2.2
H -0.5 -3.0 0.9

Bond lengths, start to saddle to product (Å; atoms in order): C1–H9 1.09, 1.35, 2.92; O5–N6 1.42, 2.01, 3.05; N6–H9 2.28, 1.41, 1.05